Isomers, calculated energies in kcal/mol (gas phase, no zero-point energy; best shapes found; machine-learned potential, ±0.6 kcal/mol)

isomer,energy
C[C@@H](Cl)[C@H](N)NC=O,0.0
C[C@H]1O[C@@H](Cl)N[C@H]1N,12.5
C[C@@H](O)[C@H](N)/N=C/Cl,21.5
C=C[C@H](N)N[C@@H](O)Cl,24.0
C[C@H](C=N)O[C@H](N)Cl,24.4